Isomers, calculated energies in kJ/mol (electronic energies, gas phase; best shapes found; ±2 kJ/mol)

C[C@@H]1OCC[C@@H]1F  0
C=C[C@H](F)[C@H](C)O  35
C[C@H]1O[C@@H](C)[C@H]1F  63

FC(Cl)=C=C=C1NN1  0
N=[NH+][C-]=C=C=C(F)Cl  35
FC(Cl)=C=C=C1[N-][NH2+]1  68

O=C1C=C/C1=C/S  0
O=C=CCC=C=S  14
C=CC(O)=C=C=S  28
OC1=CCC1=C=S  64
O=C=CCC#CS  69
OC1=CC=C1C=S  161

C=C1CC1BOC=O  0
C=C1CC12BOCO2  61
C=C1CC12[BH2-][O+]=CO2  138

C=C(CPBr)[Si]1(Cl)CO1  0
Cl[Si@]1([C@]2(CBr)CP2)CO1  44
C/C(=P/CBr)[Si]1(Cl)CO1  58
C=C(PCBr)[Si]1(Cl)CO1  62
C=C([PH](=C)Br)[Si]1(Cl)CO1  113

Br[C@]12CCO[C@H]1S2  0
SC1COC=C1Br  17
SC1OCC=C1Br  19
C=CC(S)(Br)C=O  26
S=COC/C=C/Br  41
OC/C=C(/Br)C=S  53